Calculated reaction energies (gas phase, electronic energies; reactants and products apart; closed-shell steps only; ±0.5 kcal/mol)

Reactions of CC(CN)CCP

| product | reaction energy (kcal/mol) |
|---|---|
| C=C(C)CCP.N | +11.8 |
| C=P.CC(C)CN | +23.4 |
| C.NC/C=C/CP | +19.1 |

Reactions of NC(N)CC=O.NCC(=O)S

| product | reaction energy (kcal/mol) |
|---|---|
| NCC(=S)OC(O)CC(N)N | -5.7 |
| N/C=C(\S)OC(O)CC(N)N | +2.5 |